Computed reactant, transition state and product (electronic energies, gas phase; ±2 kJ/mol)

C=C(C)COC.C=[NH2+] → CO/C=C(\C)CC[NH3+] (addition)

22
reactant, positions in Å
C 1.620 -1.151 1.146
C 1.359 -0.078 0.395
C 1.963 0.150 -0.958
C 0.448 0.995 0.906
O -0.762 0.977 0.128
C -1.570 2.135 0.350
H 2.304 -1.919 0.811
H 1.189 -1.267 2.131
H 2.557 -0.702 -1.279
H 2.615 1.025 -0.937
H 1.197 0.357 -1.709
H 0.203 0.848 1.959
H 0.907 1.979 0.785
H -2.453 2.043 -0.275
H -1.863 2.204 1.398
H -1.015 3.027 0.065
C -0.942 -2.174 -1.186
N -1.728 -1.353 -0.616
H 0.097 -1.897 -1.298
H -1.310 -3.125 -1.545
H -1.378 -0.412 -0.260
H -2.704 -1.596 -0.493

22
transition state, 62 kJ/mol above the reactant
C 1.211 -1.256 0.702
C 0.978 -0.165 -0.096
C 1.435 -0.092 -1.501
C 0.132 0.934 0.439
O -0.216 1.825 -0.568
C -0.875 2.978 -0.058
H 1.967 -1.972 0.407
H 0.988 -1.201 1.761
H 2.033 -0.954 -1.781
H 2.016 0.822 -1.636
H 0.579 0.020 -2.168
H -0.757 0.477 0.917
H 0.686 1.426 1.252
H -1.045 3.639 -0.900
H -1.831 2.710 0.397
H -0.251 3.482 0.682
C -0.405 -2.261 0.100
N -1.576 -1.783 0.521
H -0.238 -2.262 -0.967
H -0.029 -3.121 0.634
H -2.143 -1.194 -0.065
H -1.923 -1.987 1.442

22
product, -74 kJ/mol relative to the reactant
C 1.011 -1.090 0.647
C 0.663 0.056 -0.260
C 1.003 -0.059 -1.717
C 0.093 1.157 0.262
O -0.259 2.208 -0.494
C -0.595 3.388 0.240
H 2.058 -1.378 0.530
H 0.871 -0.815 1.694
H 0.468 -0.873 -2.211
H 2.068 -0.259 -1.840
H 0.762 0.860 -2.243
H -1.355 -0.984 -0.009
H -0.081 1.253 1.331
H -0.873 4.134 -0.495
H -1.437 3.196 0.905
H 0.262 3.737 0.812
C 0.171 -2.322 0.325
N -1.279 -1.922 0.411
H 0.335 -2.663 -0.694
H 0.331 -3.146 1.013
H -1.901 -2.569 -0.067
H -1.582 -1.845 1.381

Bond lengths, start to saddle to product (Å; atoms in order): C4–H12 1.09, 1.11, 2.60; C1–C17 3.61, 2.00, 1.52; H12–N18 3.90, 2.44, 1.03


C#CC/C=C/C=C.[NH4+] → C#CC/C=C/[CH+]C.N (hydrogen transfer between molecules)

20
reactant, positions in Å
C 1.061 -0.329 -0.038
C -0.232 -0.449 0.303
C -0.838 0.329 1.373
C -2.148 0.292 1.682
C 1.735 -1.149 -1.098
C 2.890 -1.856 -0.547
C 3.836 -2.421 -0.059
H 1.693 0.364 0.509
H -0.858 -1.177 -0.206
H -0.177 0.972 1.945
H -2.824 -0.378 1.166
H -2.547 0.870 2.502
H 2.076 -0.500 -1.908
H 1.031 -1.863 -1.527
H 4.670 -2.928 0.358
N -1.766 2.218 -0.885
H -2.607 2.787 -0.958
H -1.790 1.640 -0.016
H -1.696 1.601 -1.692
H -0.946 2.822 -0.859

20
transition state, 72 kJ/mol above the reactant
C 1.151 -0.680 0.111
C -0.196 -0.637 0.271
C -0.750 0.264 1.199
C -2.109 0.613 1.256
C 1.847 -1.488 -0.928
C 3.124 -2.011 -0.452
C 4.180 -2.420 -0.048
H 1.775 -0.063 0.751
H -0.853 -1.248 -0.337
H -0.051 0.817 1.820
H -2.812 -0.098 0.832
H -2.447 1.128 2.147
H 2.030 -0.819 -1.778
H 1.200 -2.286 -1.292
H 5.116 -2.792 0.293
N -2.126 2.582 -0.841
H -2.983 3.119 -0.776
H -2.045 1.478 0.399
H -2.125 2.140 -1.753
H -1.361 3.246 -0.832

20
product, +65 kJ/mol relative to the reactant
C 1.452 -0.600 -0.304
C 0.107 -0.589 -0.063
C -0.403 0.343 0.837
C -1.791 0.517 1.152
C 2.151 -1.567 -1.190
C 3.138 -2.274 -0.374
C 3.923 -2.825 0.353
H 2.080 0.122 0.208
H -0.552 -1.304 -0.539
H 0.310 1.024 1.294
H -2.422 -0.316 0.860
H -1.952 0.838 2.179
H 2.660 -1.008 -1.981
H 1.450 -2.258 -1.656
H 4.630 -3.328 0.969
N -2.889 2.942 -0.428
H -3.772 3.159 0.019
H -2.102 1.420 0.534
H -3.106 2.748 -1.399
H -2.353 3.801 -0.424

Changing bonds at start, saddle and product (Å; atoms numbered as listed): N16–H18 1.04, 1.66, 1.96; C4–H18 2.20, 1.22, 1.14